Computed reactions, easiest found (gas phase, no zero-point energy; reactants and products apart; closed-shell steps only; from a machine-learned potential)

Reactions of C#CSC1=NN(O)N1.C=C(Cl)SCS
* C=C(Cl)SCSC(=C)SC1=NN(O)N1, barrier 205 ± 9 kJ/mol, reaction energy -176 ± 4 kJ/mol  (addition)

* * *

Reactions of O=C1CCNC1C#CO
* O=C=CC1NCCC1=O, barrier 154 ± 3 kJ/mol, reaction energy -130 ± 3 kJ/mol
* O=C1CC[NH2+]C1C#C[O-], barrier 158 ± 3 kJ/mol, reaction energy 34 ± 3 kJ/mol  ([1,5] hydrogen shift)
* Oc1cc2c(o1)CCN2, barrier 259 ± 3 kJ/mol, reaction energy -119 ± 3 kJ/mol

* * *

Reactions of C=C=C1CNCC1(O)SC
* C=CC1=C(O)CNC1.C=S, barrier 175 ± 3 kJ/mol, reaction energy 54 ± 3 kJ/mol
* C=C=C1CNCC1=O.CS, barrier 202 ± 3 kJ/mol, reaction energy 51 ± 3 kJ/mol  (loss of methanethiol)
* C=C=C1CNC=C1SC.O, barrier 301 ± 3 kJ/mol, reaction energy 35 ± 3 kJ/mol  (loss of water)
* C=C=C(CNC)C(=O)SC, barrier 389 ± 3 kJ/mol, reaction energy -13 ± 3 kJ/mol

* * *

Reactions of CC(C)C(S)CC(C)(C)O
* CC(C)=CC(S)C(C)C.O, barrier 291 ± 3 kJ/mol, reaction energy 61 ± 3 kJ/mol  (loss of water)
* C=C(C)CC(S)C(C)C.O, barrier 293 ± 3 kJ/mol, reaction energy 68 ± 3 kJ/mol  (loss of water)
* CC(C)=CCC(C)(C)O.S, barrier 299 ± 3 kJ/mol, reaction energy 71 ± 3 kJ/mol  (loss of hydrogen sulfide)
* CC(C)(C)O.CC(C)C=S, barrier 340 ± 3 kJ/mol, reaction energy 88 ± 3 kJ/mol
* CC(C)=O.CC(C)C(C)S, barrier 364 ± 3 kJ/mol, reaction energy 43 ± 3 kJ/mol  (loss of acetone)
* C[C@@H](CC(C)(C)O)[C@H](C)S, barrier 374 ± 3 kJ/mol, reaction energy 8 ± 3 kJ/mol
* CC(C)C(S)C(C)(C)CO, barrier 433 ± 3 kJ/mol, reaction energy 32 ± 3 kJ/mol

* * *

Reactions of C=C(F)CC/C=C(\C)O
* C=CC(C)(O)CC(=C)F, barrier 168 ± 3 kJ/mol, reaction energy 19 ± 3 kJ/mol  ([3,3] sigmatropic shift)
* C[C@]1(O)[C@@H]2CC[C@@]1(F)C2, barrier 250 ± 9 kJ/mol, reaction energy -18 ± 3 kJ/mol
* C=C(C)F.C=C=C(C)O, barrier 298 ± 3 kJ/mol, reaction energy 153 ± 3 kJ/mol
* C=C=CC/C=C(\C)O.F, barrier 325 ± 3 kJ/mol, reaction energy 113 ± 3 kJ/mol  (loss of hydrogen fluoride)
* C[C@]1(O)C[C@]2(F)CC[C@@H]21, barrier 331 ± 3 kJ/mol, reaction energy 42 ± 3 kJ/mol
* C=C=CCCC(=C)F.O, barrier 353 ± 3 kJ/mol, reaction energy 124 ± 3 kJ/mol  (loss of water)

* * *

Reactions of C[Si](C)(C)C1CC(=O)NC1=O
* C[Si](C)(C)C1CC(=O)N=C1O, barrier 223 ± 3 kJ/mol, reaction energy 70 ± 3 kJ/mol  ([1,3] hydrogen shift)
* C[Si](C)(C)C1CC(O)=NC1=O, barrier 228 ± 3 kJ/mol, reaction energy 68 ± 3 kJ/mol  ([1,3] hydrogen shift)
* C[Si](C)(C)C1=C(O)NC(=O)C1, barrier 309 ± 3 kJ/mol, reaction energy 88 ± 3 kJ/mol  ([1,3] hydrogen shift)
* C[Si](C)(C)C1C=C(O)NC1=O, barrier 326 ± 3 kJ/mol, reaction energy 99 ± 3 kJ/mol  ([1,3] hydrogen shift)
* C[Si](C)(C)OC(=N)CC=C=O, barrier 327 ± 3 kJ/mol, reaction energy 98 ± 3 kJ/mol
* C[Si](C)(C)C(=C=O)CC(N)=O, barrier 334 ± 3 kJ/mol, reaction energy 109 ± 3 kJ/mol
* C[Si](C)(C)C(=C=O)CC(=N)O, barrier 354 ± 3 kJ/mol, reaction energy 155 ± 3 kJ/mol
* C=[Si](C)C.O=C1CCC(=O)N1, barrier 375 ± 3 kJ/mol, reaction energy 234 ± 3 kJ/mol
* C[Si](C)(C)CCC(=O)N=C=O, barrier 442 ± 3 kJ/mol, reaction energy 92 ± 3 kJ/mol
* CC(C(=O)N=C=O)[Si](C)(C)C, barrier 452 ± 3 kJ/mol, reaction energy 80 ± 3 kJ/mol
* CC1CC(=O)NC(=O)[Si]1(C)C, barrier 483 ± 9 kJ/mol, reaction energy 57 ± 3 kJ/mol
* C[Si](C)(C)/C=C/C(=O)NC=O, barrier 484 ± 9 kJ/mol, reaction energy 134 ± 3 kJ/mol